Calculated reaction path (gas phase, electronic energies; machine-learned potential, ±0.03 eV)

C=C1CNCN1C(C)CC → C=NC/C(C)=N/C(C)CC

26
reactant, positions in Å
C -2.2 -0.5 1.0
C -1.0 -0.0 1.3
C -0.5 -0.1 2.8
N 0.7 0.8 2.7
C 1.2 0.6 1.3
N -0.1 0.6 0.6
C -0.0 0.4 -0.9
C 0.8 1.4 -1.5
C 0.4 -1.1 -1.2
C 0.2 -1.4 -2.7
H -2.9 -0.9 1.7
H -2.5 -0.5 -0.1
H -0.2 -1.1 3.0
H -1.2 0.3 3.5
H 0.5 1.7 2.9
H 1.8 -0.3 1.2
H 1.8 1.5 1.1
H -1.1 0.5 -1.2
H 0.5 2.4 -1.2
H 1.9 1.3 -1.3
H 0.8 1.4 -2.6
H -0.1 -1.7 -0.6
H 1.5 -1.2 -1.0
H 0.4 -2.4 -2.9
H -0.9 -1.3 -2.9
H 0.7 -0.8 -3.4

26
transition state, 2.73 eV above the reactant
C -1.7 1.0 1.1
C -0.7 -0.0 1.3
C -0.2 0.1 2.7
N 0.4 1.5 2.6
C 1.6 1.6 2.2
N 0.0 -0.7 0.5
C -0.2 -0.6 -0.9
C 0.5 0.7 -1.4
C 0.3 -1.8 -1.6
C 0.0 -1.8 -3.1
H -2.4 1.2 1.9
H -2.1 1.2 0.1
H 0.6 -0.6 3.0
H -0.9 0.2 3.5
H -0.5 2.0 2.0
H 2.2 0.8 2.2
H 1.9 2.6 1.8
H -1.3 -0.5 -1.1
H 0.2 1.5 -0.8
H 1.6 0.5 -1.3
H 0.3 0.9 -2.4
H -0.2 -2.7 -1.1
H 1.3 -2.0 -1.4
H 0.3 -2.8 -3.5
H -1.0 -1.7 -3.3
H 0.6 -1.1 -3.6

26
product, 0.29 eV relative to the reactant
C -1.5 1.2 1.0
C -0.4 0.3 1.2
C 0.2 0.3 2.6
N 0.7 1.6 3.0
C 1.9 1.7 3.3
N 0.2 -0.4 0.3
C -0.2 -0.5 -1.1
C 0.5 0.6 -1.8
C 0.1 -1.8 -1.6
C -0.5 -2.1 -3.0
H -2.4 0.7 1.4
H -1.8 1.4 -0.1
H 1.0 -0.5 2.7
H -0.6 0.0 3.3
H -1.4 2.1 1.5
H 2.5 0.8 3.3
H 2.3 2.6 3.6
H -1.3 -0.3 -1.1
H 0.3 1.6 -1.4
H 1.6 0.5 -1.8
H 0.2 0.7 -2.9
H -0.3 -2.6 -0.9
H 1.2 -2.0 -1.6
H -0.3 -3.1 -3.4
H -1.6 -1.9 -3.0
H -0.0 -1.4 -3.7

Changing bonds at start, saddle and product (Å; atoms numbered as listed): N4–H15 1.01, 1.13, 2.58; C5–N6 1.47, 3.25, 4.00; C1–H15 3.99, 1.78, 1.09


C=CCC=C.C=[N+]([O-])[O-] → C=C[CH-]C=C.C[N+](=O)[O-] (hydrogen transfer between molecules)

19
reactant, positions in Å
C 0.9 -2.4 1.6
C 0.8 -1.4 0.7
C -0.5 -0.8 0.3
C -0.8 0.6 0.7
C -1.8 0.9 1.5
H 1.9 -2.7 1.9
H 0.1 -2.9 2.0
H 1.6 -0.8 0.3
H -0.5 -0.9 -0.8
H -1.4 -1.5 0.7
H -0.0 1.3 0.4
H -1.9 2.0 1.8
H -2.6 0.2 1.8
C 0.3 1.7 -2.5
N 1.2 0.9 -1.9
O 1.3 -0.3 -2.3
O 1.8 1.3 -0.9
H 0.2 2.7 -2.1
H -0.2 1.3 -3.4

19
transition state, 0.95 eV above the reactant
C 1.0 -2.2 1.5
C 0.8 -0.8 1.3
C -0.4 -0.2 0.8
C -0.6 1.2 1.1
C -1.8 1.9 1.2
H 1.9 -2.6 1.8
H 0.2 -2.9 1.4
H 1.7 -0.2 1.4
H -0.1 -0.0 -0.6
H -1.3 -0.8 0.7
H 0.3 1.8 1.4
H -1.8 2.9 1.4
H -2.7 1.3 1.0
C -0.1 0.2 -2.0
N 1.1 -0.3 -2.5
O 1.0 -1.5 -3.0
O 2.1 0.3 -2.4
H -0.1 1.3 -2.0
H -1.0 -0.2 -2.5

19
product, 0.33 eV relative to the reactant
C 0.8 -1.9 1.8
C 0.4 -0.6 1.7
C -0.7 0.0 1.2
C -0.9 1.4 1.0
C -1.8 2.1 0.4
H 1.7 -2.2 2.2
H 0.1 -2.7 1.4
H 1.2 0.1 2.1
H 1.0 -1.0 -0.8
H -1.5 -0.6 0.8
H -0.0 2.0 1.4
H -1.8 3.2 0.3
H -2.7 1.6 -0.1
C 0.5 -0.3 -1.5
N 1.2 -0.6 -2.8
O 0.7 -1.4 -3.6
O 2.2 0.0 -3.0
H 0.6 0.7 -1.3
H -0.5 -0.6 -1.6

Changing bonds at start, saddle and product (Å; atoms numbered as listed): C3–H9 1.09, 1.42, 2.80; H9–C14 3.19, 1.40, 1.09


NN1COC(Cl)=C(Br)S1 → C=NN.O=C(Cl)C(=S)Br (retro-[4+2] cycloaddition)

13
reactant, positions in Å
N -0.8 -0.6 1.7
N -0.8 -1.0 0.3
C -1.4 0.1 -0.4
O -0.5 1.3 -0.3
C 0.8 1.1 -0.7
Cl 1.6 2.6 -0.9
C 1.4 -0.1 -0.8
Br 3.2 -0.3 -1.3
S 0.6 -1.6 -0.4
H -0.7 -1.5 2.2
H 0.1 -0.1 1.8
H -1.4 -0.2 -1.5
H -2.3 0.4 -0.0

13
transition state, 0.67 eV above the reactant
N -0.8 0.0 1.6
N -0.8 -0.9 0.5
C -1.6 -0.6 -0.5
O -0.2 0.4 -1.8
C 0.9 0.7 -1.2
Cl 1.5 2.3 -1.3
C 1.5 -0.2 -0.3
Br 2.9 0.3 0.9
S 0.7 -1.7 -0.0
H -0.1 0.7 1.4
H -0.6 -0.5 2.4
H -2.3 0.2 -0.4
H -1.6 -1.2 -1.4

13
product, 0.07 eV relative to the reactant
N -1.1 -0.5 1.8
N -1.4 -1.1 0.6
C -2.1 -0.6 -0.2
O 0.4 1.3 -1.6
C 1.5 0.9 -1.4
Cl 2.9 1.3 -2.4
C 1.8 -0.1 -0.3
Br 2.5 0.9 1.2
S 1.5 -1.6 -0.4
H -1.2 0.5 1.7
H -0.2 -0.8 2.2
H -2.5 0.4 -0.1
H -2.4 -1.1 -1.1

Bond lengths, start to saddle to product (Å; atoms in order): N2–S9 1.71, 1.82, 3.11; C3–O4 1.44, 2.15, 3.47